Computed barriers and reaction energies (gas phase, electronic energies; relative to separate molecules; from a machine-learned potential, ±4 kJ/mol)

CC(O)O[OH:1].F[C:3](C1=CON1)=[O:2] → C[C@@H](O)O[O:1][C@:3](F)(C1=CON1)[OH:2] (addition): broken O1–H4; formed O1–C3, H4–O2; barrier 164 kJ/mol, energy change -16 kJ/mol

CC(OO)[OH:1].F[C:3](C1=CON1)=[O:2] → C[C@H](OO)[O:1][C@:3](F)(C1=CON1)[OH:2] (addition): broken O1–H4; formed O1–C3, H4–O2; barrier 176 kJ/mol, energy change -7 kJ/mol

CC(OO)[OH:1].O=C(F)[C:2]1=[CH:3]ON1 → C[C@H](OO)[O:1][C@@H:3]1ON[C@H:2]1C(=O)F (addition): broken O1–H4; formed O1–C3, H4–C2; barrier 180 kJ/mol, energy change -93 kJ/mol

F/C([OH:1])=[CH:2]\OP.NSC(N)[CH:4]=[CH2:3] → NS[C@H](N)[CH2:4][CH2:3][C@H:2](OP)C(F)=[O:1] (addition): broken O1–H5; formed C2–C3, H5–C4; barrier 70 kJ/mol, energy change -215 kJ/mol

F/C([OH:1])=[CH:2]\OP.NSC(N)[CH:4]=[CH2:3] → NS[C@H](N)[C@H:4]([C@@H:2](OP)C(F)=[O:1])[CH3:3] (addition): broken O1–H5; formed C2–C4, H5–C3; barrier 91 kJ/mol, energy change -223 kJ/mol